Easiest reactions found, calculated (gas phase, electronic energies; relative to separate molecules; products apart, ions in contact; closed-shell steps only; machine-learned potential)

reactant: C=C=C(Cl)/C(C)=C\F
product: C=C1C(Cl)=C(C)C1F
barrier: 39.4 ± 0.6 kcal/mol
reaction energy: -13.2 ± 0.6 kcal/mol

reactant: C=C=C(Cl)/C(C)=C\F
product: C=C=C=C(C)C(F)Cl
barrier: 55.6 ± 2.1 kcal/mol
reaction energy: 3.5 ± 0.6 kcal/mol

reactant: C=C=C(Cl)/C(C)=C\F
product: C#C/C(Cl)=C(\C)CF
barrier: 80.0 ± 0.6 kcal/mol
reaction energy: -0.8 ± 0.6 kcal/mol

---

reactant: CSN(O)C=O.P/N=C\CS
product: CSN(O)COC(CS)N=P
barrier: 43.1 ± 0.8 kcal/mol
reaction energy: 5.6 ± 0.8 kcal/mol

reactant: CSN(O)C=O.P/N=C\CS
product: CS/N=C/[O-].O[PH2]=[N+]=CCS
barrier: 44.3 ± 2.1 kcal/mol
reaction energy: 12.8 ± 2.1 kcal/mol

---

reactant: CCN(N)C(C)N
product: CC=N.CCNN
barrier: 59.9 ± 0.5 kcal/mol
reaction energy: 19.0 ± 0.5 kcal/mol

reactant: CCN(N)C(C)N
product: C=C.CC(N)NN
barrier: 72.6 ± 0.5 kcal/mol
reaction energy: 22.5 ± 0.5 kcal/mol

reactant: CCN(N)C(C)N
product: C/C=N/C(C)N.N
barrier: 76.5 ± 0.5 kcal/mol
reaction energy: -13.4 ± 0.5 kcal/mol

---

reactant: CCCCC(S)(S)/C(C)=N/C
product: C=CCC.CNC(C)=C(S)S
barrier: 56.9 ± 0.8 kcal/mol
reaction energy: 23.7 ± 0.8 kcal/mol

reactant: CCCCC(S)(S)/C(C)=N/C
product: C/N=C(\C)C(=S)S.CCCC
barrier: 77.3 ± 0.8 kcal/mol
reaction energy: 10.5 ± 0.8 kcal/mol

reactant: CCCCC(S)(S)/C(C)=N/C
product: CCC[C@@H]1N(C)[C@H](C)C1(S)S
barrier: 84.3 ± 2.1 kcal/mol
reaction energy: 8.4 ± 0.8 kcal/mol

---

reactant: COC(=O)CC(=O)CC(O)SC
product: COC(=O)CC(=O)CC=O.CS
barrier: 49.5 ± 0.8 kcal/mol
reaction energy: 15.9 ± 0.8 kcal/mol

reactant: COC(=O)CC(=O)CC(O)SC
product: COC(=O)C/C(O)=C/C(O)SC
barrier: 60.1 ± 0.8 kcal/mol
reaction energy: 5.2 ± 0.8 kcal/mol

reactant: COC(=O)CC(=O)CC(O)SC
product: CO[C@@]1(O)C/C(=C/[C@H](O)SC)O1
barrier: 63.0 ± 0.8 kcal/mol
reaction energy: 36.3 ± 0.8 kcal/mol

reactant: COC(=O)CC(=O)CC(O)SC
product: COC(=O)/C=C(/O)CC(O)SC
barrier: 63.1 ± 0.8 kcal/mol
reaction energy: 3.8 ± 0.8 kcal/mol

reactant: COC(=O)CC(=O)CC(O)SC
product: COC(=O)/C=C(\O)CC(O)SC
barrier: 63.7 ± 0.8 kcal/mol
reaction energy: -1.9 ± 0.8 kcal/mol

reactant: COC(=O)CC(=O)CC(O)SC
product: CO.CSC(O)CC(=O)C=C=O
barrier: 72.7 ± 0.8 kcal/mol
reaction energy: 35.0 ± 0.8 kcal/mol

---

reactant: C=C1COCC1(C)F
product: C=C1COCC1=C.F
barrier: 58.3 ± 0.6 kcal/mol
reaction energy: 14.8 ± 0.6 kcal/mol

reactant: C=C1COCC1(C)F
product: C=C1COC=C1C.F
barrier: 58.5 ± 0.6 kcal/mol
reaction energy: 4.7 ± 0.6 kcal/mol

reactant: C=C1COCC1(C)F
product: CC1=C(CF)COC1
barrier: 63.0 ± 0.6 kcal/mol
reaction energy: 0.9 ± 0.6 kcal/mol

reactant: C=C1COCC1(C)F
product: C=C(C)C(C)(F)C=O
barrier: 72.8 ± 2.1 kcal/mol
reaction energy: -4.1 ± 0.6 kcal/mol

reactant: C=C1COCC1(C)F
product: C[C@@]12COC[C@]1(F)C2
barrier: 80.2 ± 0.6 kcal/mol
reaction energy: 7.6 ± 0.6 kcal/mol

---

reactant: C=CCC(C(=O)S)C(C)(C)O
product: C=CCC(C(O)=S)C(C)(C)O
barrier: 34.4 ± 0.8 kcal/mol
reaction energy: 3.8 ± 0.8 kcal/mol

reactant: C=CCC(C(=O)S)C(C)(C)O
product: C[C@@H]1C[C@@H](C(C)(C)O)C(=S)O1
barrier: 47.6 ± 0.8 kcal/mol
reaction energy: -11.7 ± 0.8 kcal/mol

reactant: C=CCC(C(=O)S)C(C)(C)O
product: C[C@@H]1C[C@H](C(C)(C)O)C(=O)S1
barrier: 47.9 ± 0.8 kcal/mol
reaction energy: -25.9 ± 0.8 kcal/mol

reactant: C=CCC(C(=O)S)C(C)(C)O
product: C=CCO/C(S)=C\C(C)(C)O
barrier: 57.0 ± 0.8 kcal/mol
reaction energy: 29.3 ± 0.8 kcal/mol

reactant: C=CCC(C(=O)S)C(C)(C)O
product: CC(C)(O)C1CCCSC1=O
barrier: 60.3 ± 0.8 kcal/mol
reaction energy: -18.6 ± 0.8 kcal/mol

reactant: C=CCC(C(=O)S)C(C)(C)O
product: CC(C)(O)[C@@H]1C=CC[C@@]1(O)S
barrier: 71.3 ± 0.8 kcal/mol
reaction energy: 0.5 ± 0.8 kcal/mol

---

reactant: C1CC2=NC(C1)NN2
product: N#CCCC/C=[NH+]\[NH-]
barrier: 27.2 ± 0.6 kcal/mol
reaction energy: -19.8 ± 0.6 kcal/mol

reactant: C1CC2=NC(C1)NN2
product: C=C.C=C1N=CNN1
barrier: 30.3 ± 0.6 kcal/mol
reaction energy: -7.7 ± 0.6 kcal/mol

reactant: C1CC2=NC(C1)NN2
product: N=C1CCCC2NN12
barrier: 31.8 ± 2.1 kcal/mol
reaction energy: -24.9 ± 0.6 kcal/mol

reactant: C1CC2=NC(C1)NN2
product: N=C1CCC=CNN1
barrier: 44.2 ± 0.6 kcal/mol
reaction energy: -32.8 ± 0.6 kcal/mol

reactant: C1CC2=NC(C1)NN2
product: C1=C2NNC(CC1)N2
barrier: 50.3 ± 0.6 kcal/mol
reaction energy: -1.1 ± 0.6 kcal/mol